Calculated reactions (electronic energies, gas phase; relative to the pair in contact; products in contact; closed-shell steps only; ±0.03 eV)

reactant: C[Si:1](Cl)(CCCO)[CH3:2].O=[N+:4]=[O:3]
product: C[Si:1](Cl)(CCCO)[O:3][N+:4](=O)[CH3:2]
bonds: broken Si1–C2; formed Si1–O3, C2–N4
barrier: 1.13 eV
reaction energy: -2.81 eV

reactant: C[Si](C)(Cl)CCC[OH:1].O=[N+:2]=[O:3]
product: C[Si](C)(Cl)CCC[O:1][N+:2](=O)[OH:3]
bonds: broken O1–H4; formed O1–N2, H4–O3
barrier: 1.78 eV
reaction energy: -0.03 eV

---

reactant: C[Si](C)(Cl)C[CH2:1][C:2]#N.[Br-:3]
product: C[Si](C)(Cl)C[CH2:1][Br:3].N#[C-:2]
bonds: broken C1–C2; formed C1–Br3
barrier: 2.47 eV
reaction energy: 1.98 eV

reactant: C[Si:2](Cl)([CH2:1]CC#N)[CH3:3].[Br-:4]
product: C[Si:2](Cl)([CH2-:3])[Br:4].N#CC[CH3:1]
bonds: broken C1–Si2, C3–H5; formed C1–H5, Si2–Br4
barrier: 2.92 eV
reaction energy: 1.55 eV

reactant: C[Si:2](C)(Cl)[CH2:1][CH2:3][C:4]#N.[Br-:5]
product: C[Si:2](C)(Cl)[Br:5].N#[C-:4].[CH2:1]=[CH2:3]
bonds: broken C1–Si2, C3–C4; formed Si2–Br5
barrier: 2.95 eV
reaction energy: 1.80 eV

reactant: C[Si](C)(Cl)[CH2:1][CH2:2][C:3]#N.[Br-]
product: C[Si](C)(Cl)[CH:1]=[CH2:2].N#[CH:3].[Br-]
bonds: broken C1–H4, C2–C3; formed C3–H4
barrier: 3.41 eV
reaction energy: 0.96 eV

---

reactant: C[Si](C)(Cl)[CH2:1][CH:2]1C[O:3]1.[Cl-:4]
product: C[Si](C)(Cl)/[CH:1]=[CH:2]/C[O-:3].[ClH:4]
bonds: broken C1–H5, C2–O3; formed H5–Cl4
barrier: 1.59 eV
reaction energy: 1.56 eV

---

reactant: C[Si](C)(Cl)[CH2:1][C:2](F)(F)[F:3].[Cl-:4]
product: C[Si](C)(Cl)[CH-:1][C:2](F)(F)[Cl:4].[FH:3]
bonds: broken C1–H5, C2–F3; formed C2–Cl4, F3–H5
barrier: 2.26 eV
reaction energy: 1.32 eV

---

reactant: C[Si](C)(Cl)CC([CH3:1])=[CH2:2].[CH2:3]=[NH2+:4]
product: C[Si](C)(Cl)CC(=[CH2:1])[CH2:2][NH2+:4][CH3:3]
bonds: broken C1–H5; formed C2–N4, H5–C3
barrier: 1.04 eV
reaction energy: -1.09 eV

reactant: CC([CH2:1][Si](C)(C)Cl)=[CH2:2].[CH2:3]=[NH2+:4]
product: C/C(=[CH:1]\[Si](C)(C)Cl)[CH2:2][NH2+:4][CH3:3]
bonds: broken C1–H5; formed C2–N4, H5–C3
barrier: 1.14 eV
reaction energy: -0.77 eV

---

reactant: C=[C:2](C)[CH2:1][Si](C)(C)Cl.[Br-:3]
product: C=[C:2](C)[Br:3].C[Si](C)(Cl)[CH2-:1]
bonds: broken C1–C2; formed C2–Br3
barrier: 3.77 eV
reaction energy: 3.21 eV

reactant: C=[C:2]([CH2:1][Si](C)(C)Cl)[CH3:3].[Br-]
product: C=[C:2]=[CH2:3].C[Si](C)(Cl)[CH3:1].[Br-]
bonds: broken C1–C2, C3–H4; formed C1–H4
barrier: 5.01 eV
reaction energy: 1.41 eV

---

reactant: C[Si](C)(Cl)[CH2:1]O.[OH+]=[CH2:2]
product: C[Si](C)(Cl)[CH:1](O)[CH:2]=[OH+].[H:3][H:4]
bonds: broken C1–H3, C2–H4; formed C1–C2, H3–H4
barrier: 2.09 eV
reaction energy: 0.41 eV

---

reactant: CS(=O)[CH2:1][Si](C)(C)Cl.N#C[CH2-:2]
product: C/S([O-])=[CH:1]\[Si](C)(C)Cl.N#C[CH3:2]
bonds: broken C1–H3; formed H3–C2
barrier: 0.31 eV
reaction energy: -0.49 eV

reactant: CS(=O)[CH2:1][Si](C)(C)Cl.N#C[CH2-:2]
product: C/S([O-])=[CH:1]/[Si](C)(C)Cl.N#C[CH3:2]
bonds: broken C1–H3; formed H3–C2
barrier: 0.34 eV
reaction energy: -0.33 eV

reactant: C[Si](C)(Cl)CS(=O)[CH3:1].N#C[CH2-:2]
product: C[Si](C)(Cl)CS([O-])=[CH2:1].N#C[CH3:2]
bonds: broken C1–H3; formed H3–C2
barrier: 0.62 eV
reaction energy: 0.25 eV

reactant: CS(=O)C[Si](C)(Cl)[CH3:1].N#C[CH2-:2]
product: CS(=O)C[Si](C)(Cl)[CH2-:1].N#C[CH3:2]
bonds: broken C1–H3; formed H3–C2
barrier: 1.06 eV
reaction energy: 0.11 eV

reactant: C[Si](C)(Cl)C[S:1](=O)[CH3:2].N#C[CH2-:3]
product: C[Si](C)(Cl)C[S:1][O-].N#C[CH2:3][CH3:2]
bonds: broken S1–C2; formed C2–C3
barrier: 1.25 eV
reaction energy: -0.99 eV